Loss of methanethiol: 5 computed examples (gas phase, no zero-point energy; products apart; closed-shell steps only; ±0.02 eV)

reaction energy in eV
CSC1(F)NCC=C1C → CC1=CCN=C1F.CS: 0.54
CNOC(O)(O)SC → CNOC(=O)O.CS: -0.18
CC(N)(Cl)C(=N)CS → CC(N)(Cl)C#N.CS: 0.55
CC(C)(F)C(S)CS → CC(C)(F)C=S.CS: 1.06
CS[C@@]1(C)CC[C@H](C)C1 → CC1=CCC(C)C1.CS: 0.88